Isomers, calculated energies in kcal/mol (gas phase, no zero-point energy; best shapes found; ±0.7 kcal/mol)

CS/N=C(/C=C/N=C=O)CBr  0.0
CS/N=C(\CBr)C1C=NC1=O  22.5
CSN/C(CBr)=C1\C=NC1=O  23.6

---

CC(Cl)N(CCl)C(=O)CS  0.0
O=C(CS)CC(Cl)NCCl  7.1
O[C@]1(CS)C[C@@H](Cl)N1CCl  20.7